Calculated barriers (gas phase, no zero-point energy; ±0.5 kcal/mol)

C=N[C:1](C#N)([OH:2])[Cl:3]>>C=N[C:1](C#N)=[O:2].[ClH:3]
broken C1–Cl3, O2–H4; formed Cl3–H4
barrier 27.9 kcal/mol

N#C[C:2](O)(N=[CH2:1])[Cl:3]>>N#C/[C:2](O)=N\[CH2:1][Cl:3]
broken C2–Cl3; formed C1–Cl3
barrier 36.5 kcal/mol

C=N[C:1](Cl)([OH:2])[C:3]#[N:4]>>C=N[C:1](Cl)=[O:2].[C-:3]#[NH+:4]
broken C1–C3, O2–H5; formed N4–H5
barrier 52.4 kcal/mol

O[C:3](Cl)(C#[N:4])[N:2]=[CH2:1]>>O[C:3](Cl)=C=[NH:4].[CH:1]#[N:2]
broken C1–H5, N2–C3; formed N4–H5
barrier 58.7 kcal/mol